Loss of hydrogen fluoride, calculated barrier (gas phase, no zero-point energy; closed-shell steps only; machine-learned potential, ±2 kJ/mol)

barrier in kJ/mol
C[C@H]1C=CC[C@H]1OF → CC1C=CCC1=O.F: 167
CC(F)ON(C)C(C)(C)O → C=CON(C)C(C)(C)O.F: 185
CC/C(CCPC)=C(/O)F → CCC(=C=O)CCPC.F: 201
FC/C=C/C=N/F → F.N#C/C=C/CF: 211
CCC(C)(F)/C=C/O → CC/C(C)=C/C=O.F: 235
C[C@H](F)C[C@@H](O)F → C/C=C\C(O)F.F: 265
C=N/C(C)=C\C(C)F → C=NC(C)=C=CC.F: 303
CO[C@H](CF)O[C@@H](C)SC → C=C(OC)OC(C)SC.F: 303
C=C(C)/C(C)=C(/F)CN → C=C(C)C(C)=C=CN.F: 305
N=C/C=C/C(F)(F)F → F.N=CC=C=C(F)F: 358